Calculated reactions and barriers (electronic energies, gas phase; products apart)

FCN1[CH2:1][CH:2]1P → FC[N+](=[CH2:1])[CH-:2]P (ring opening): broken C1–C2; energy change 0.95 ± 0.02 eV   Ea = 1.85 ± 0.02 eV

FC[N:1]1C[CH:2]1[PH2:3] → FC[NH:1]C[CH:2]=[PH:3] (rearrangement): broken N1–C2, P3–H4; formed N1–H4; energy change -0.57 ± 0.02 eV   Ea = 2.01 ± 0.02 eV

C1[N:3]([CH2:2][F:1])[CH:4]1[PH2:5] → C([N:3]=[CH2:2])[CH:4]=[PH:5].[FH:1] (loss of hydrogen fluoride): broken F1–C2, N3–C4, P5–H6; formed F1–H6; energy change 0.08 ± 0.02 eV   Ea = 2.10 ± 0.02 eV

FC[N:1]1[CH2:2][CH:3]1[PH2:4] → FC/[N:1]=[CH:3]/[CH2:2][PH2:4] (rearrangement): broken N1–C2, C3–P4; formed C2–P4; energy change -0.83 ± 0.02 eV   Ea = 2.39 ± 0.09 eV

FC[N:1]1[CH2:2][CH:3]1[PH2:4] → FC/[N:1]=[CH:3]\[CH2:2][PH2:4] (rearrangement): broken N1–C2, C3–P4; formed C2–P4; energy change -0.59 ± 0.02 eV   Ea = 2.57 ± 0.09 eV

P[CH:4]1C[N:3]1[CH2:2][F:1] → P[CH:4](C[N:3]=[CH2:2])[F:1] (rearrangement): broken F1–C2, N3–C4; formed F1–C4; energy change -0.41 ± 0.02 eV   Ea = 2.66 ± 0.02 eV


CS[P:2](C)C(C)[PH:1]C → CS[PH:2]1(C)C(C)[P:1]1C (rearrangement): broken P1–H3; formed P1–P2, P2–H3; energy change 1.48 ± 0.03 eV   Ea = 1.71 ± 0.02 eV

CPC(C)[P:1]([CH3:2])[S:3]C → CPC(C)[P:1]=[CH2:2].C[SH:3] (loss of methanethiol): broken P1–S3, C2–H4; formed S3–H4; energy change 1.78 ± 0.02 eV   Ea = 3.06 ± 0.02 eV

CSP(C)[CH:2]([PH:1]C)[CH3:3] → CSP(C)/[CH:2]=[P:1]/C.[CH4:3] (loss of methane): broken P1–H4, C2–C3; formed C3–H4; energy change 0.78 ± 0.02 eV   Ea = 3.66 ± 0.09 eV


C/C=C1\CC(C=[S:1])=C([OH:2])C1=S → C/C=C1\C/C(=C/[SH:1])C(=[O:2])C1=S ([1,5] hydrogen shift): broken O2–H3; formed S1–H3; energy change 0.34 ± 0.03 eV   Ea = 0.49 ± 0.03 eV

C/[CH:1]=C1/C(=S)C(O)=C(C=S)[CH2:2]1 → C[CH2:1]C1=[CH:2]C(C=S)=C(O)C1=S ([1,3] hydrogen shift): broken C2–H3; formed C1–H3; energy change 0.36 ± 0.03 eV   Ea = 4.05 ± 0.03 eV